Calculated start, saddle point and product (gas phase, no zero-point energy; ±0.6 kcal/mol)

CC(CO)CC#N → C=C=N.C=CCO

Start (Å)
C 0.0 1.5 -0.5
C -0.0 0.4 0.6
C -1.2 -0.5 0.4
O -1.2 -1.2 -0.8
C 1.3 -0.5 0.5
C 1.7 -0.9 -0.8
N 2.1 -1.2 -1.8
H -0.9 2.1 -0.4
H 0.9 2.1 -0.4
H 0.0 1.1 -1.5
H -0.1 0.8 1.5
H -2.1 0.1 0.5
H -1.3 -1.2 1.2
H -2.0 -1.7 -0.9
H 2.1 0.1 1.0
H 1.2 -1.3 1.1

Saddle point (Å), 72 kcal/mol above the start
C 0.1 1.4 -0.8
C -0.1 0.7 0.4
C -1.3 -0.1 0.7
O -1.6 -0.9 -0.4
C 1.3 -1.1 0.6
C 1.8 -0.9 -0.7
N 1.9 -0.3 -1.7
H -0.7 1.3 -1.5
H 0.7 2.3 -0.8
H 1.1 0.6 -1.5
H 0.4 1.1 1.3
H -2.1 0.6 0.9
H -1.2 -0.7 1.6
H -2.5 -1.2 -0.3
H 2.0 -0.9 1.4
H 0.6 -1.9 0.7

Product (Å), +46 kcal/mol from the start
C 0.2 2.3 -0.9
C -0.2 1.8 0.2
C -1.2 0.7 0.4
O -1.5 0.1 -0.8
C 1.5 -2.6 1.0
C 1.2 -2.0 -0.1
N 1.1 -1.4 -1.2
H -0.1 1.8 -1.9
H 0.9 3.1 -1.0
H 0.3 -0.8 -1.3
H 0.2 2.3 1.2
H -2.1 1.1 0.9
H -0.7 -0.1 1.1
H -2.2 -0.5 -0.7
H 2.1 -2.2 1.7
H 1.0 -3.6 1.1

Changing bonds at start, saddle and product (Å; atoms numbered as listed): C1-H10 1.09, 1.45, 3.11; C2-C5 1.54, 2.34, 4.79; N7-H10 3.09, 1.23, 1.02


C=CS[C@H]([C@H]1CS1)[C@](C)(N)Cl → C=CS[C@@H](C(C)=N)[C@H]1CS1.Cl (loss of hydrogen chloride)

Start (Å)
C -3.4 -0.2 -1.6
C -2.4 -0.7 -0.9
S -1.5 0.4 0.2
C 0.2 -0.3 0.0
C 0.6 -1.3 1.1
C 0.1 -1.2 2.5
S -0.6 -2.6 1.6
C 1.2 0.9 -0.1
C 1.0 1.8 -1.3
N 2.5 0.4 -0.1
Cl 1.0 2.0 1.4
H -4.0 -0.9 -2.2
H -3.7 0.8 -1.6
H -2.1 -1.7 -0.8
H 0.2 -0.8 -0.9
H 1.6 -1.7 1.0
H -0.6 -0.4 2.7
H 0.7 -1.4 3.3
H -0.0 2.2 -1.2
H 1.0 1.2 -2.2
H 1.7 2.6 -1.3
H 3.2 1.1 -0.4
H 2.8 -0.1 0.7

Saddle point (Å), 22 kcal/mol above the start
C -3.3 -0.2 -1.7
C -2.3 -0.7 -0.9
S -1.4 0.3 0.2
C 0.3 -0.4 -0.1
C 0.7 -1.4 1.0
C 0.3 -1.3 2.4
S -0.4 -2.7 1.5
C 1.2 0.7 -0.4
C 1.0 1.6 -1.5
N 2.3 0.8 0.3
Cl 0.5 2.0 2.2
H -3.9 -0.8 -2.2
H -3.5 0.9 -1.7
H -2.1 -1.7 -0.9
H 0.2 -0.9 -1.0
H 1.7 -1.7 0.8
H -0.4 -0.5 2.6
H 1.0 -1.5 3.2
H 0.4 2.5 -1.1
H 0.4 1.2 -2.3
H 1.9 2.0 -1.9
H 2.9 1.6 0.2
H 2.3 0.4 1.3

Product (Å), +6 kcal/mol from the start
C -3.3 -0.4 -2.0
C -2.4 -0.8 -1.2
S -1.5 0.4 -0.1
C 0.2 -0.3 -0.1
C 0.5 -1.1 1.1
C -0.1 -0.9 2.4
S -0.7 -2.4 1.6
C 1.1 0.9 -0.4
C 1.0 1.6 -1.7
N 1.9 1.2 0.6
Cl 3.2 0.2 3.2
H -3.9 -1.2 -2.5
H -3.6 0.6 -2.1
H -2.1 -1.8 -1.0
H 0.2 -0.9 -1.0
H 1.5 -1.4 1.1
H -0.9 -0.1 2.4
H 0.5 -1.0 3.3
H 0.2 2.2 -1.7
H 0.9 0.9 -2.5
H 2.0 2.1 -1.9
H 2.5 2.0 0.3
H 2.5 0.6 2.2

Changing bonds at start, saddle and product (Å; atoms numbered as listed): C8-Cl11 1.86, 2.94, 4.20; N10-H23 1.01, 1.02, 1.80; Cl11-H23 2.81, 2.57, 1.32